Computed reactions and their energies (gas phase, no zero-point energy; products apart; closed-shell steps only; machine-learned potential, ±3 kJ/mol)

Start: C#CC/C=C\[N+](C)(C)C(C)=O
  C#C/C=C/[C@H]1[C@@](C)(O)[N+]1(C)C   reaction energy 12 kJ/mol

Start: CCOC12CCB1NOC2
  CCOC12CC[B-]1([NH+]=O)C2   reaction energy 27 kJ/mol
  C=C(CCBN=O)OCC   reaction energy 44 kJ/mol
  C1=C2CCB2NO1.CCO   reaction energy 63 kJ/mol

Start: CO/C(C=O)=C\C(C)N
  CO/C(=C/O)[C@H]1N[C@H]1C   reaction energy 89 kJ/mol
  CO/C(=C/O)[C@H]1C[C@@H]1N   reaction energy 79 kJ/mol
  CO[C@H](C=O)[C@H]1N[C@@H]1C   reaction energy 59 kJ/mol
  C=O.CC(N)C=C=CO   reaction energy 148 kJ/mol